Computed reactions and barriers (gas phase, no zero-point energy; products apart; closed-shell steps only)

C[Si@@H]1N[C@@H:1]2ON1C[C@H:2]2[N:3]=S → C[Si@@H]1N[C@@H:1]2ON1C[CH:2]=[N+:3]2[S-] ([1,2] shift of a group): broken C1–C2; formed C1–N3; barrier 123 ± 9 kJ/mol; energy change -70 ± 9 kJ/mol

C[Si@@H]1N[C@@H]2ON1[CH2:1][C@H]2[N:2]=S → C[Si@@H]1N[C@@H]2O[N+]1=[CH:1][C@H]2[NH:2][S-] ([1,3] hydrogen shift): broken C1–H3; formed N2–H3; barrier 195 ± 9 kJ/mol; energy change 89 ± 9 kJ/mol

C[Si@@H]1N[C@@H]2ON1C[C@H:1]2N=[S:2] → C[Si@@H]1N[C@@H]2ON1C/[C:1]2=N/[SH:2] ([1,3] hydrogen shift): broken C1–H3; formed S2–H3; barrier 220 ± 9 kJ/mol; energy change -70 ± 9 kJ/mol

C[Si@@H]1N[C@@H]2ON1C[C@H:1]2N=[S:2] → C[Si@@H]1N[C@@H]2ON1C/[C:1]2=N\[SH:2] ([1,3] hydrogen shift): broken C1–H3; formed S2–H3; barrier 225 ± 9 kJ/mol; energy change -76 ± 9 kJ/mol

C[Si@H]1N2C[C@@H](N=S)[C@H:2]([NH:1]1)[O:3]2 → C[Si@H]1N([OH:3])C[C@@H](N=S)[CH:2]=[N:1]1 (rearrangement): broken N1–H4, C2–O3; formed O3–H4; barrier 275 ± 9 kJ/mol; energy change 25 ± 9 kJ/mol

---

C[S:3](=O)[CH:2]1NN=N[CH2:1]1 → C[SH:3]=O.n1n[cH:1][cH:2][nH]1 (fragmentation): broken C1–H4, C2–S3; formed S3–H4; barrier 180 ± 2 kJ/mol; energy change 19 ± 2 kJ/mol

C1N=NNC1S([CH3:1])=[O:2] → C1N=NNC1[S+]([CH2-:1])[OH:2] ([1,3] hydrogen shift): broken C1–H3; formed O2–H3; barrier 209 ± 3 kJ/mol; energy change 116 ± 2 kJ/mol

C[S:3](=O)[CH:2]1CN=N[NH:1]1 → C1N=N[N:1]=[CH:2]1.C[SH:3]=O (fragmentation): broken N1–H4, C2–S3; formed S3–H4; barrier 220 ± 3 kJ/mol; energy change 117 ± 2 kJ/mol